Calculated reactions (gas phase, electronic energies; relative to separate molecules; closed-shell steps only)

Reactant: C/C(O)=C(\O)P.ClC1=CCSS1
Product: CC(=O)[C@@](O)(P)[C@@H]1CSS[C@H]1Cl
Barrier: 26 ± 1 kcal/mol

Reactant: C/C(O)=C(\O)P.ClC1=CCSS1
Product: CC(=O)[C@@](O)(P)[C@]1(Cl)CCSS1
Barrier: 27 ± 1 kcal/mol

Reactant: C=C1[C@@H](C)C[C@@]1(C)F
Product: C=C1CC(C)C1=C.F
Barrier: 61 ± 1 kcal/mol

Reactant: C=C1[C@@H](C)C[C@@]1(C)F
Product: CC1=C(CF)C(C)C1
Barrier: 65 ± 1 kcal/mol

Reactant: CC(=N)[C@@H]1CC[C@H]1C
Product: C=CC(C)CC(C)=N
Barrier: 77 ± 1 kcal/mol

Reactant: CC(=N)[C@@H]1CC[C@H]1C
Product: C/C=N/[C@@H]1CC[C@H]1C
Barrier: 98 ± 2 kcal/mol

Reactant: C=C1C[C@@H](N)[C@@H]1SN
Product: C=C(C)C(C=N)SN
Barrier: 44 ± 1 kcal/mol

Reactant: C=C1C[C@@H](N)[C@@H]1SN
Product: C=C(CC=N)CSN
Barrier: 85 ± 1 kcal/mol

Reactant: C=NCC(CCF)OCC
Product: C=NC.CCO/C=C/CF
Barrier: 58 ± 1 kcal/mol

Reactant: C=NCC(CCF)OCC
Product: C=CC(CN=C)OCC.F
Barrier: 62 ± 1 kcal/mol

Reactant: C/C(O)=N\CN
Product: CC(=O)NCN
Barrier: 32 ± 1 kcal/mol

Reactant: C/C(O)=N\CN
Product: C=NC(C)(N)O
Barrier: 61 ± 1 kcal/mol

Reactant: C/C(O)=N\CN
Product: C=N.CC(=N)O
Barrier: 64 ± 1 kcal/mol

Reactant: C/C(O)=N\CN
Product: C.NCN=C=O
Barrier: 85 ± 1 kcal/mol

Reactant: CC(C)(C)[O+]1CC1
Product: C1C[OH+]1.C=C(C)C
Barrier: 22 ± 1 kcal/mol

Reactant: CC(C)(C)[O+]1CC1
Product: CC(C)C[O+]1CC1
Barrier: 33 ± 1 kcal/mol

Reactant: CC(C)(C)[O+]1CC1
Product: C/C=[O+]/C(C)(C)C
Barrier: 38 ± 1 kcal/mol

Reactant: CC(C)(C)[O+]1CC1
Product: C=C.C[O+]=C(C)C
Barrier: 62 ± 1 kcal/mol

Reactant: CC(C)(C)[O+]1CC1
Product: C.C#C.CC(C)=[OH+]
Barrier: 112 ± 1 kcal/mol

Reactant: C1=CCCSN=1.S=C/N=C/Br
Product: Br[C@@H]1N=CSC2=NSCC[C@H]21
Barrier: 1 ± 1 kcal/mol

Reactant: C1=CCCSN=1.S=C/N=C/Br
Product: S=C=N[C@@H](Br)[C@@H]1C=NSCC1
Barrier: 21 ± 1 kcal/mol

Reactant: C=C1N=C=C[C@@H](O)[C@@]1(N)F
Product: C=C1[C@H](C#N)[C@@H](O)[C@@]1(N)F
Barrier: 41 ± 2 kcal/mol

Reactant: C=C1N=C=C[C@@H](O)[C@@]1(N)F
Product: C/C(N=C=CC=O)=C(/N)F
Barrier: 56 ± 1 kcal/mol

Reactant: CS[C@@]1(S)C[C@@H]2O[C@@H]21
Product: CS.S=C1C[C@@H]2O[C@H]12
Barrier: 45 ± 1 kcal/mol

Reactant: CS[C@@]1(S)C[C@@H]2O[C@@H]21
Product: CSC(=S)CC1[CH-][OH+]1
Barrier: 53 ± 1 kcal/mol

Reactant: CS[C@@]1(S)C[C@@H]2O[C@@H]21
Product: C=CO/C=C(/S)SC
Barrier: 57 ± 1 kcal/mol

Reactant: CS[C@@]1(S)C[C@@H]2O[C@@H]21
Product: CS[C@@]1(S)C=C[C@@H]1O
Barrier: 66 ± 1 kcal/mol

Reactant: CS[C@@]1(S)C[C@@H]2O[C@@H]21
Product: CSC(=S)[C@H]1O[C@H]1C
Barrier: 68 ± 1 kcal/mol

Reactant: [BH3-][O+](CCCl)OC
Product: BOCCCl.C=O.[H][H]
Barrier: 15 ± 1 kcal/mol

Reactant: C[C@@H](C=O)[C@@H](C)CN
Product: C[C@@H]1[C@@H](C)CN[C@@H]1O
Barrier: 29 ± 1 kcal/mol

Reactant: C[C@@H](C=O)[C@@H](C)CN
Product: C/C=C(\C)CN.C=O
Barrier: 70 ± 1 kcal/mol

Reactant: C[C@@H](C=O)[C@@H](C)CN
Product: C=C(C)C(C)C=O.N
Barrier: 74 ± 1 kcal/mol

Reactant: C[C@@H](C=O)[C@@H](C)CN
Product: C/C(=C/O)C(C)CN
Barrier: 75 ± 1 kcal/mol

Reactant: C[C@@H](C=O)[C@@H](C)CN
Product: C/C(=C\O)C(C)CN
Barrier: 75 ± 1 kcal/mol

Reactant: C[C@@H](C=O)[C@@H](C)CN
Product: C=CC(C)CN.C=O
Barrier: 80 ± 1 kcal/mol